Isomers, calculated energies in kJ/mol (gas phase, electronic energies; best shapes found; ±2 kJ/mol)

| isomer | energy |
|---|---|
| CC(Br)=C=NCN | 0 |
| CC#CNC(N)Br | 17 |
| CC#CN(Br)CN | 129 |

---

| isomer | energy |
|---|---|
| N#CC1=NCCO1 | 0 |
| C/C=N\C(=O)C#N | 7 |
| N#CC(=O)N1CC1 | 66 |
| N=C=C1N=CCO1 | 140 |
| N#C[C-]1[NH+]=CCO1 | 176 |